Computed reactions, easiest found (gas phase, no zero-point energy; products apart; closed-shell steps only)

reaction, barrier, reaction energy (eV)
CN/C(CC=O)=N\OC>>CN/C(=C\C=O)NOC  2.14 ± 0.03  0.04 ± 0.03
CN/C(CC=O)=N\OC>>C/N=C1/CC(O)N1OC  2.24 ± 0.03  0.66 ± 0.03
CN/C(CC=O)=N\OC>>CNC(/C=C/O)=N\OC  2.94 ± 0.03  0.33 ± 0.03
N[C@]1(F)CC[C@H]2C[C@@H]1C2=O>>F.N=C1CC[C@H]2C[C@@H]1C2=O  1.65 ± 0.03  0.65 ± 0.03
N[C@]1(F)CC[C@H]2C[C@@H]1C2=O>>C=CCCC(N)(F)C=C=O  2.31 ± 0.03  0.82 ± 0.03
N[C@]1(F)CC[C@H]2C[C@@H]1C2=O>>NC(=O)C1CC=C(F)CC1  2.34 ± 0.03  -0.80 ± 0.03
N[C@]1(F)CC[C@H]2C[C@@H]1C2=O>>N[C@]1(F)CC=CC[C@@H]1C=O  3.25 ± 0.03  -0.18 ± 0.03
N[C@]1(F)CC[C@H]2C[C@@H]1C2=O>>N/C(F)=C/CC1CC=C1O  3.26 ± 0.03  1.46 ± 0.03
N[C@]1(F)CC[C@H]2C[C@@H]1C2=O>>O=C1N[C@]2(F)CCCC[C@H]12  3.41 ± 0.03  -0.65 ± 0.03
N[C@]1(F)CC[C@H]2C[C@@H]1C2=O>>C=C[C@](N)(F)[C@@H]1CC=C1O  3.73 ± 0.03  1.21 ± 0.03
COC#COC(C)O>>CC=O.COC=C=O  1.01 ± 0.01  -0.66 ± 0.01
COC#COC(C)O>>C=CO.COC=C=O  1.47 ± 0.01  -0.26 ± 0.01
COC#COC(C)O>>CC=O.COC#CO  2.01 ± 0.01  0.62 ± 0.01
N/N=C/[C@H](O)[C@H]1CCO1>>N.N#C[C@H](O)[C@H]1CCO1  2.70 ± 0.03  -0.71 ± 0.03
N/N=C/[C@H](O)[C@H]1CCO1>>C=C.N/N=C/C(O)C=O  2.76 ± 0.03  0.37 ± 0.03
N/N=C/[C@H](O)[C@H]1CCO1>>C=CC(O)/C=N/N.C=O  2.81 ± 0.03  0.60 ± 0.03
N/N=C/[C@H](O)[C@H]1CCO1>>N/N=C/C=C1/CCO1.O  3.46 ± 0.03  0.28 ± 0.03
N/N=C/[C@H](O)[C@H]1CCO1>>C=C[C@@H](O)[C@@H](O)/C=N/N  3.95 ± 0.03  -0.39 ± 0.03